Calculated reaction energies (gas phase, electronic energies; relative to the pair in contact; products in contact; from a machine-learned potential, ±0.9 kcal/mol)

{"reactant": "N.O=C(CCF)OP(=O)([O-])O", "reactions_kcal_mol": [{"product": "NP(=O)([O-])O.O=C(O)CCF", "reaction_energy": 1.1}]}


{"reactant": "C=[N+]([O-])[O-].COC(=O)/C=C/N(C)C", "reactions_kcal_mol": [{"product": "CO/C([O-])=C/C(C[N+](=O)[O-])N(C)C", "reaction_energy": 1.1, "type": "addition"}, {"product": "C/N=C/C=C(\\[O-])OC.CC[N+](=O)[O-]", "reaction_energy": -8.8, "type": "substitution at carbon"}]}